Calculated reactions (gas phase, no zero-point energy; relative to separate molecules; closed-shell steps only)

CSCC(C)(C)C(=O)C=O
  C=[S+]CC(C)(C)/C(O)=C/[O-]   activation energy 206 ± 3 kJ/mol
  C/[S+]=C/C(C)(C)/C([O-])=C\O   activation energy 234 ± 9 kJ/mol
  CSCC(C)(C)C=O.[C-]#[O+]   activation energy 235 ± 3 kJ/mol
  CSCC(C)(C)[C]O.[C-]#[O+]   activation energy 269 ± 3 kJ/mol

CB(O)CSN
  CB(O)C=S.N   activation energy 205 ± 2 kJ/mol
  C.NSCB=O   activation energy 276 ± 2 kJ/mol
  CB=O.CSN   activation energy 280 ± 2 kJ/mol

C=COC#CC(=S)CC
  CCC1=C=C2OC2CS1   activation energy 171 ± 3 kJ/mol
  C#C.CCC(=S)C=C=O   activation energy 172 ± 3 kJ/mol
  CCC(=S)C1=[C-][O+]=CC1   activation energy 179 ± 3 kJ/mol
  C=CC(=C=O)C(=S)CC   activation energy 265 ± 3 kJ/mol
  C=COC#C/C(S)=C/C   activation energy 266 ± 3 kJ/mol

ClPC1CC1
  CC/C=P/Cl   activation energy 250 ± 9 kJ/mol
  CCC#[PH]Cl   activation energy 259 ± 2 kJ/mol
  C1[C@H]2P[C@@H]12.Cl   activation energy 283 ± 2 kJ/mol
  Cl[PH2]1C2CC21   activation energy 299 ± 2 kJ/mol
  Cl.P=C1CC1   activation energy 300 ± 1 kJ/mol
  ClP1CCC1   activation energy 348 ± 9 kJ/mol

Cn1oc(N)nc1=S.N#CCC#N
  Cn1oc(=N)n(C(=N)CC#N)c1=S   activation energy 136 ± 4 kJ/mol
  CN1OC(N)=NC1(S)N=C=CC#N   activation energy 137 ± 4 kJ/mol

C[C@H](S)O[C@](C)(N)C[C@H](O)F
  CC=S.C[C@](N)(O)C[C@H](O)F   activation energy 168 ± 3 kJ/mol
  C=C(N)CC(O)F.CC(O)S   activation energy 177 ± 3 kJ/mol
  C[C@H](S)O[C@](C)(N)CC=O.F   activation energy 204 ± 3 kJ/mol
  CC(=O)CC(O)F.CC(N)S   activation energy 271 ± 3 kJ/mol

O=C1C2CN12
  C=CN=C=O   activation energy 119 ± 1 kJ/mol
  C=NC=C=O   activation energy 173 ± 2 kJ/mol
  O=C=C1CN1   activation energy 249 ± 2 kJ/mol
  [CH]N1CC1=O   activation energy 303 ± 2 kJ/mol
  O=C1C=CN1   activation energy 311 ± 2 kJ/mol

C=CNC(C)Cl.OC#CC1CC1
  C[C@H](Cl)N[C@@H](C)C(=C=O)C1CC1   activation energy 32 ± 4 kJ/mol
  C/C=N/C(C)Cl.O=C=CC1CC1   activation energy 42 ± 4 kJ/mol